[R]C=NOC(C)=O ([1,3] hydrogen shift): calculated barriers for 24 substituents R (gas phase, no zero-point energy; closed-shell steps only; lowest routes found)

R = cyclopropyl: CC(=O)O/N=C/C1CC1 → C=C(O)O/N=C/C1CC1

barrier, kJ/mol
COc1ccc(/C=N/OC(C)=O)cc1 → C=C(O)O/N=C/c1ccc(OC)cc1: 306 ± 4
C=CC/C=N/OC(C)=O → C=CC/C=N/OC(=C)O: 308 ± 3
CC(=O)O/N=C/C(F)F → C=C(O)O/N=C/C(F)F: 312 ± 3
CC(=O)O/C=N/OC(C)=O → C=C(O)O/N=C/OC(C)=O: 309 ± 3
C=C/C=N/OC(C)=O → C=C/C=N/OC(=C)O: 308 ± 2
C=C(C)/C=N/OC(C)=O → C=C(C)/C=N/OC(=C)O: 324 ± 3
CC(=O)O/N=C/C1CC1 → C=C(O)O/N=C/C1CC1: 306 ± 3
CC(=O)O/N=C/Oc1ccccc1 → C=C(O)O/N=C/Oc1ccccc1: 307 ± 4
CC#C/C=N/OC(C)=O → C=C(O)O/N=C/C#CC: 308 ± 3
CC(=O)O/N=C/P(C)C → C=C(O)O/N=C/P(C)C: 306 ± 3
CC(=O)O/N=C/C(C)(C)C → C=C(O)O/N=C/C(C)(C)C: 307 ± 3
CC(=O)O/N=C/C(=O)O → C=C(O)O/N=C/C(=O)O: 318 ± 3
C=NOC(C)=O → C=NOC(=C)O: 308 ± 2
COC/C=N/OC(C)=O → C=C(O)O/N=C/COC: 315 ± 3
CC(=O)O/N=C/c1cccs1 → C=C(O)O/N=C/c1cccs1: 308 ± 3
CC(=O)O/N=C/CN → C=C(O)O/N=C/CN: 316 ± 2
CC(=O)O/N=C/CCl → C=C(O)O/N=C/CCl: 309 ± 2
C#CC/C=N/OC(C)=O → C#CC/C=N/OC(=C)O: 308 ± 3
CC(=O)O/N=C/CC(=O)O → C=C(O)O/N=C/CC(=O)O: 312 ± 3
CC(=O)C/C=N/OC(C)=O → C=C(O)O/N=C/CC(C)=O: 308 ± 3
CC(=O)O/N=C/N → C=C(O)O/N=C/N: 305 ± 2
COC(=O)/C=N/OC(C)=O → C=C(O)O/N=C/C(=O)OC: 311 ± 3
CC(=O)O/N=C/N(C)C → C=C(O)O/N=C/N(C)C: 303 ± 3
CC(=O)O/N=C/C(N)=O → C=C(O)O/N=C/C(N)=O: 313 ± 3